Isomers by computed energy, kcal/mol (gas phase, no zero-point energy; best shapes found)

CC(=O)C(C)C(C)C  0.0
C[C@H]1[C@@H](C)CC[C@H]1O  5.0 ± 0.3
C=C(O)C(C)C(C)C  11.2 ± 0.3
C[C@H]1C(C)(C)[C@@]1(C)O  20.9 ± 0.3
CC(C)[C@]1(C)C[C@@H]1O  23.3 ± 0.3

NC(=O)OC/C=C\N=C=O  0.0
C=CC(N=C=O)OC(N)=O  0.2 ± 0.7
O=C1/N=C\CCOC(=O)N1  6.8 ± 0.7
N=COCCC(=O)N=C=O  9.2 ± 0.7
N=C1OCCC(N=C=O)O1  15.2 ± 0.7
C=CC(N=C=O)OC(=N)O  21.0 ± 0.7
N#COCCC(O)N=C=O  29.4 ± 0.7

PC1CCONS1  0.0
C=CC(P)SNO  7.5 ± 0.5
PNOCCC=S  7.5 ± 0.5
PC1CCO[NH+]1[S-]  14.3 ± 0.5
[O-][NH+]1CCC(P)S1  14.4 ± 0.5
P=CCCO[NH2+][S-]  27.8 ± 0.6

CC1C=CC(=O)CC1  0.0
C=C(C)/C=C\C(C)=O  22.1 ± 0.3
CC/C(C)=C\C=C=O  24.1 ± 0.3
C/C=C(C)\C=C/C=O  24.5 ± 0.3
C/C=C(C)/C=C\C=O  24.9 ± 0.3
CC1(/C=C\C=O)CC1  34.5 ± 0.3
CC/C(C)=C\C#CO  53.5 ± 0.3

CC(C)(C)/C=C/CN=C=S  0.0
C[C@H]1CC(C)(C)[C@@H]1SC#N  2.1 ± 0.7
C=CC(SC#N)C(C)(C)C  4.1 ± 0.7
CC(C)(C)[C@H]1C[C@@H]1N=C=S  6.5 ± 0.7

C[C@]1(O)N=CC(=O)[C@H]1CC=N  0.0
C[C@]12N=CC(=O)[C@H]1CCNO2  27.1 ± 0.8
CC1=NCC(=O)C1CCN=O  42.2 ± 0.8